Calculated reactions (electronic energies, gas phase; closed-shell steps only; machine-learned potential)

From C=C1CC2(CC2)C[SiH2]1
1. C=C1CCC(=C)[SiH2]C1; activation energy 274 ± 2 kJ/mol
2. C=CC1C[SiH2]C(=C)C1; activation energy 283 ± 9 kJ/mol
3. C=C1C=C(CC)C[SiH2]1; activation energy 358 ± 2 kJ/mol